Loss of acetaldehyde: 12 computed examples (gas phase, no zero-point energy; products apart; closed-shell steps only; from a machine-learned potential)

(barrier, reaction energy; kcal/mol)
C[C@@H](O)N([SiH3])[C@@](C)(F)SS | CC(F)(N[SiH3])SS.CC=O | 54.6 ± 0.7 | 10.1 ± 0.7
C[C@@H](O)O[C@H](O)C(C)(C)C | CC(C)(C)C(O)O.CC=O | 47.1 ± 0.4 | 13.5 ± 0.4
CC#CC=C=COCC | C#CCC#CC.CC=O | 54.3 ± 0.4 | 9.6 ± 0.4
C[C@@H](O)[C@H](C=O)CNN | CC=O.NNC/C=C\O | 39.4 ± 0.6 | 17.9 ± 0.6
C=C[C@@H](CN)C[C@@H](C)O | C=CC(C)CN.CC=O | 90.2 ± 0.6 | 12.5 ± 0.6
CC[C@@H](S)C[C@H](C)O | CC=O.CCC(C)S | 93.2 ± 0.6 | 14.2 ± 0.6
C=N[C@@H](F)[C@@H](CC)[C@H](C)O | C=NC(F)CCC.CC=O | 93.1 ± 0.7 | 13.1 ± 0.7
C=C[C@@](NC)(OC)[C@@H](C)O | C/C=C(\NC)OC.CC=O | 48.2 ± 0.8 | 9.6 ± 0.7
C=C(C(F)OCC)N(C)C | C/C(=C\F)N(C)C.CC=O | 59.0 ± 0.7 | 12.3 ± 0.7
C=C=NC(C)O | C=C=N.CC=O | 52.0 ± 0.4 | 13.3 ± 0.4
CC(Br)OCC=O | CC=O.O=CCBr | 68.1 ± 0.5 | 9.1 ± 0.5
CCO[C@@]1(OC)C[C@@H]1C | CC=O.CO[C@@H]1C[C@@H]1C | 97.5 ± 0.4 | 11.9 ± 0.4